Loss of methanol, calculated (gas phase, electronic energies; products apart; closed-shell steps only; from a machine-learned potential)

barrier, reaction energy in kJ/mol
- COC1CCC=C1C → CC1=CCC=C1.CO: 267 ± 1, 56 ± 1
- CON(C)[C@H]1C(=S)[C@H]1Br → C/N=C1/C(=S)C1Br.CO: 235 ± 3, -34 ± 3
- COC1(O)CC=NOC1(C)C → CC1(C)ON=CCC1=O.CO: 184 ± 3, 52 ± 3
- C=C(CN)C(O)(CC)OC → C=C(CN)C(=O)CC.CO: 191 ± 3, 44 ± 3
- CO[C@H]1C[C@@H](F)C(F)=C[SiH2]1 → CO.FC1=C[SiH2]C=CC1F: 274 ± 3, 47 ± 3
- CNCC(F)(Cl)OC → CN/C=C(\F)Cl.CO: 382 ± 2, 119 ± 2
- CCC(C)(OC)P(O)OC → CC/C(C)=[P+](\[O-])OC.CO: 176 ± 3, 97 ± 3
- COC(O)(SC)N(N)[SiH3] → CO.CSC(=O)N(N)[SiH3]: 147 ± 3, -28 ± 3
- CCN(CCCl)OC → C/C=N/CCCl.CO: 249 ± 2, -88 ± 2
- CCC(C)(OC)P(O)OC → C/C=C(\C)P(O)OC.CO: 259 ± 3, 66 ± 3
- C/C=N/C(F)(S)OC → C/C=N/C(F)=S.CO: 165 ± 2, 57 ± 2
- COC1(O)CC=NOC1(C)C → CC1(C)ON=CC=C1O.CO: 258 ± 3, 73 ± 3